Computed activation energies (gas phase, no zero-point energy; relative to separate molecules; closed-shell steps only)

reaction, barrier (kcal/mol)
ClNC1=CCCCO1 -> Cl.N=C1C=CCCO1 | 39.4 ± 2.1
ClNC1=CCCCO1 -> C=C.C=CC(=O)NCl | 47.5 ± 0.6
ClNC1=CCCCO1 -> Cl[N-]C1=CCCC[OH+]1 | 59.8 ± 0.6
ClNC1=CCCCO1 -> C=CCCC(=O)NCl | 65.0 ± 0.6
ClNC1=CCCCO1 -> C=CC/C=C(\O)NCl | 77.3 ± 0.6
ClNC1=CCCCO1 -> C=COC(C=C)NCl | 91.9 ± 0.6
C[C@@H]1NC(C)(C)[C@H]1CO -> C/C=C/CO.CC(C)=N | 64.7 ± 2.1
C[C@@H]1NC(C)(C)[C@H]1CO -> CC(C)=CCO.CC=N | 74.7 ± 0.6
C[C@@H]1NC(C)(C)[C@H]1CO -> C=CC(CO)C(C)(C)N | 90.4 ± 0.6
C[C@@H]1NC(C)(C)[C@H]1CO -> C=O.CC1CC(C)(C)N1 | 94.8 ± 0.6
C=C1[C@@H]2CC[C@@]1(C)CN2 -> C=NC1CCC(C)=C1C | 66.8 ± 2.1
C=C1[C@@H]2CC[C@@]1(C)CN2 -> CC1=CCCC1(C)C=N | 72.0 ± 0.6
C=C1[C@@H]2CC[C@@]1(C)CN2 -> C[C@]12CC[C@@H]3N(C1)[C@@]32C | 85.0 ± 0.7
C=C1[C@@H]2CC[C@@]1(C)CN2 -> C=C1CNC(CC)C1=C | 105.5 ± 0.6
CCSC(=N)O.CN=O -> C=NO.CCSC(N)=O | 11.8 ± 0.6
C/C=C(\P)C(C)=N -> CC(=N)[C@@H]1P[C@H]1C | 51.2 ± 2.1
C/C=C(\P)C(C)=N -> C=C(N)/C(P)=C/C | 64.4 ± 0.5
C/C=C(\P)C(C)=N -> CCC1(P)N=C1C | 68.9 ± 2.1
C/C=C(\P)C(C)=N -> C/C=C\P.CC#N | 99.5 ± 0.5
C/C=C(/O)C(O)F -> C/C=C(/O)C=O.F | 45.6 ± 0.5
C/C=C(/O)C(O)F -> CC[C@@]1(O)O[C@H]1F | 56.4 ± 0.5
C/C=C(/O)C(O)F -> C=C/C(O)=C/O.F | 56.5 ± 0.5
C/C=C(/O)C(O)F -> CCC(=O)C(O)F | 63.1 ± 0.5